Loss of hydrogen sulfide: 6 computed examples (gas phase, electronic energies; products apart; closed-shell steps only)

(reaction energy, barrier; eV)
CNC(=O)S>>CN=C=O.S  +0.73 ± 0.02  2.20 ± 0.02
NC(F)S>>N=CF.S  +0.62 ± 0.01  2.14 ± 0.01
CCC(CC)C(=O)P(O)S>>CCC(CC)C(=O)P=O.S  +1.75 ± 0.03  2.23 ± 0.03
CC=C=C(S)CC>>C=CC#CCC.S  +0.85 ± 0.02  2.69 ± 0.03
C[C@H](C=N)C[C@@](S)(Cl)NC=O>>CC(C=N)C/C(Cl)=N/C=O.S  +0.85 ± 0.03  2.65 ± 0.03
C[C@@](O)(Cl)[C@@](C)(S)CN>>CC(C)(CN)C(=O)Cl.S  +0.27 ± 0.03  3.14 ± 0.03